Computed reactions and their energies (electronic energies, gas phase; products apart; from a machine-learned potential, ±0.6 kcal/mol)

{"reactant": "CNOC/C=C(/N)NC", "reactions_kcal_mol": [{"product": "C=C/C(N)=N/C.CNO", "reaction_energy": 6.0}, {"product": "C=CC(N)NC.CN=O", "reaction_energy": 25.2}, {"product": "CNOCCC(=N)NC", "reaction_energy": -11.4, "type": "[1,3] hydrogen shift"}, {"product": "C=N.CN/C(N)=C\\CO", "reaction_energy": -18.0}]}